Computed activation energies (electronic energies, gas phase; machine-learned potential, ±0.6 kcal/mol)

product, barrier (kcal/mol)

C=C(C)C(C)(F)NO
C=C(C)/C(C)=[NH+]\[O-].F	23.9
C=C(C)/C(C)=N/O.F	46.5
CC(C)=C(C)F.N=O	54.7
C=C(C)/N=C(\C)F.O	58.6
CC1(C)N(O)C1(C)F	59.1